Calculated relative energies of isomers, kJ/mol (gas phase, electronic energies; best shapes found; machine-learned potential, ±2 kJ/mol)

C=C1CC(Br)NCO1  0
C=NC(CBr)C(C)=O  4
C=C1OCNC1CBr  13
C=NC(CBr)C(=C)O  41
C=C1OC[NH2+]C1[CH-]Br  282